Calculated reactions, lowest barriers found (electronic energies, gas phase; reactants and products apart; ±0.02 eV)

Reactions of Oc1ccccn1.[SiH4]

| product | barrier (eV) | reaction energy (eV) | kind |
|---|---|---|---|
| OC1=NCC=CC1[SiH3] | 1.83 | -0.05 | addition |
| OC1=NC([SiH3])C=CC1 | 1.95 | -0.02 | addition |
| O[C@H]1C=C[C@H]([SiH3])C=N1 | 1.97 | 0.47 | addition |
| [H][H].[SiH3]Oc1ccccn1 | 1.98 | -0.70 |  |
| OC1([SiH3])C=CCC=N1 | 2.29 | 0.64 | addition |
| OC1=CCC=CN1[SiH3] | 2.42 | -0.21 | addition |